Calculated reaction energies (gas phase, no zero-point energy; products apart)

COCC(N[PH2:3])[C:2](C)=[CH2:1]>>COC[C@H]1N[PH:3][CH2:1][C@@H:2]1C
broken P3–H4; formed C1–P3, C2–H4
reaction energy -94 ± 3 kJ/mol

C=C(C)[CH:1]([CH2:2]OC)[NH:3]P>>C=C(C)/[CH:1]=[CH:2]/OC.P[NH2:3]
broken C1–N3, C2–H4; formed N3–H4
reaction energy 44 ± 3 kJ/mol

CC(=[CH2:1])[CH:2](NP)[CH2:3][O:4][CH3:5]>>C/C([CH2:1][CH3:5])=[CH:2]/NP.[CH2:3]=[O:4]
broken C2–C3, O4–C5; formed C1–C5
reaction energy 24 ± 3 kJ/mol

C=C(C)[CH:1]([CH2:2]OC)[NH:3]P>>C=C(C)/[CH:1]=[N:3]/P.CO[CH3:2]
broken C1–C2, N3–H4; formed C2–H4
reaction energy 80 ± 3 kJ/mol

---

CC(=O)[C:3](C)(N=[S:4])[CH2:2][CH3:1]>>CC(=O)/[C:3](C)=N/[SH:4].[CH2:1]=[CH2:2]
broken C1–H5, C2–C3; formed S4–H5
reaction energy 16 ± 9 kJ/mol

CC[C:1](C)(N=[S:2])[C:3](C)=O>>CC/[C:1](C)=N/[S:2][C:3](C)=O
broken C1–C3; formed S2–C3
reaction energy -118 ± 9 kJ/mol

CC[C:1](C)(N=[S:2])[C:3](=O)[CH3:4]>>CC/[C:1](C)=N/[SH:2].O=[C:3]=[CH2:4]
broken C1–C3, C4–H5; formed S2–H5
reaction energy 26 ± 9 kJ/mol

CCC(C)(C(=O)[CH3:2])[N:1]=S>>CCC(C)(C([O-])=[CH2:2])[NH+:1]=S
broken C2–H3; formed N1–H3
reaction energy 93 ± 9 kJ/mol

CC([C:3](C)(N=S)[CH2:2][CH3:1])=[O:4]>>C/C(=[C:3](/C)N=S)[OH:4].[CH2:1]=[CH2:2]
broken C1–H5, C2–C3; formed O4–H5
reaction energy 102 ± 9 kJ/mol